Computed reactions and their energies (electronic energies, gas phase; products apart; machine-learned potential, ±0.5 kcal/mol)

O=[C:1]1[O:2][CH2:3][O:4][CH:5]1F → F[CH:5]=[O:4].[O+]#[C-:1].[O:2]=[CH2:3] (fragmentation): broken C1-O2, C1-C5, C3-O4; ΔE = +23.3 kcal/mol

O=[C:1]1[O:2][CH2:3][O:4][CH:5]1[F:6] → O=[C:1]([CH:5]=[O:4])[F:6].[O:2]=[CH2:3] (loss of formaldehyde): broken C1-O2, C3-O4, C5-F6; formed C1-F6; ΔE = +28.1 kcal/mol

F[CH:5]1C(=[O:1])[O:2][CH2:3][O:4]1 → F[CH:5]1C(=[O:2])[O:1]1.[CH2:3]=[O:4] (loss of formaldehyde): broken O2-C3, O4-C5; formed O1-C5; ΔE = +52.0 kcal/mol

O=[C:1]1C(F)O[CH2:3][O:2]1 → O=[CH:1]C(F)O[CH:3]=[O:2] (rearrangement): broken C1-O2, C3-H4; formed C1-H4; ΔE = +8.7 kcal/mol

F[CH:2]1OCOC1=[O:1] → F[C:2]1=C([OH:1])OCO1 ([1,3] hydrogen shift): broken C2-H3; formed O1-H3; ΔE = +39.0 kcal/mol